[R]CC(=O)Cl with vinyl alcohol (addition): computed barriers against R (gas phase, no zero-point energy; relative to separate molecules; lowest routes found; ±0.7 kcal/mol)

R = silyl: C=CO.O=C(Cl)C[SiH3] → CC(O)O/C(Cl)=C\[SiH3]

barrier, reaction energy (kcal/mol)
silyl: 33.2, -3.7
fluoromethyl: 33.6, -3.6
cyanomethyl: 35.1, -5.6
trifluoromethoxy: 35.5, -3.0
trimethylsilyl: 35.8, -2.2
H: 39.0, -0.2